Computed reactions, easiest found (electronic energies, gas phase; products apart; closed-shell steps only; ±2 kJ/mol)

From CCC1CCO[SiH2]1

| product | barrier (kJ/mol) | reaction energy (kJ/mol) |
|---|---|---|
| C=CC(CC)[SiH2]O | 336 | 15 |
| CCC([SiH3])CC=O | 345 | 149 |
| CCC(=[SiH2])CCO | 350 | 274 |
| CCC(CC)[SiH]=O | 366 | 56 |

From C=C(C)/C=C/C(C)(C)OCC

| product | barrier (kJ/mol) | reaction energy (kJ/mol) |
|---|---|---|
| C=C(C)CC=C(C)C.CC=O | 203 | 39 |
| CCO[C@]1(C)C[C@@H]1C=C(C)C | 305 | 44 |

From C=C(OCCC)C(C)(C)CC

| product | barrier (kJ/mol) | reaction energy (kJ/mol) |
|---|---|---|
| C=C(O)C(C)(C)CC.C=CC | 299 | 67 |
| CCCO/C=C\C(C)(C)CC | 551 | 24 |